Calculated reactions, lowest barriers found (gas phase, electronic energies; products apart; closed-shell steps only; from a machine-learned potential)

O=C1C[C@@H]2[C@H](S)[C@]2(F)C1
→ O=C1CCC(F)(C=S)C1: barrier 247 ± 3 kJ/mol, ΔE = -44 ± 3 kJ/mol
→ O[C@]12C[C@@H]3[C@H](S1)[C@]3(F)C2: barrier 251 ± 3 kJ/mol, ΔE = 1 ± 3 kJ/mol
→ O=C1C[C@H](F)[C@@H](C=S)C1: barrier 251 ± 3 kJ/mol, ΔE = -36 ± 3 kJ/mol
→ C[C@@H]1[C@@H]2SC(=O)C[C@]12F: barrier 286 ± 3 kJ/mol, ΔE = -34 ± 3 kJ/mol
→ C[C@]1(F)[C@@H]2CC(=O)S[C@@H]21: barrier 287 ± 3 kJ/mol, ΔE = -41 ± 3 kJ/mol
→ OC1=C[C@]2(F)[C@H](C1)[C@@H]2S: barrier 316 ± 3 kJ/mol, ΔE = 46 ± 3 kJ/mol  ([1,3] hydrogen shift)
→ F.O=C1CC2=C(S)C2C1: barrier 345 ± 3 kJ/mol, ΔE = 190 ± 3 kJ/mol  (loss of hydrogen fluoride)


C=CC(=O)/C(N)=C(\F)OC
→ COC1(F)CC=C([O-])C1=[NH2+]: barrier 143 ± 3 kJ/mol, ΔE = -6 ± 3 kJ/mol  (ring closure (ring of 5))
→ C=CC(=O)/C([NH2+]C)=C(/[O-])F: barrier 175 ± 9 kJ/mol, ΔE = -79 ± 3 kJ/mol  ([1,4] shift of a group)
→ C=CC1(O)N/C1=C(/F)OC: barrier 261 ± 9 kJ/mol, ΔE = 162 ± 3 kJ/mol